Calculated barriers (gas phase, no zero-point energy; closed-shell steps only; machine-learned potential)

Start: CC#CCNC(CC)OC
1. C=C=CC.CCC(=N)OC; Ea = 44.7 ± 0.7 kcal/mol
2. CC#CC/N=C/CC.CO; Ea = 59.5 ± 0.7 kcal/mol
3. C=C=[C-]C[NH2+]C(CC)OC; Ea = 63.9 ± 0.7 kcal/mol
4. C#CC.C=NC(CC)OC; Ea = 79.8 ± 0.7 kcal/mol
5. C.CC#CCNC(=O)CC; Ea = 97.4 ± 0.7 kcal/mol
6. CC.CC#CC/N=C/OC; Ea = 101.9 ± 0.7 kcal/mol
7. CC.CC#CC/N=C\OC; Ea = 106.2 ± 0.8 kcal/mol

Start: C=C1OC(C)=C1COC
1. C=C=C(COC)C(C)=O; Ea = 27.6 ± 0.4 kcal/mol
2. C=C1OC(C)C1=C.C=O; Ea = 47.6 ± 0.5 kcal/mol

Start: C=C(C)[BH2-]OC1=[N+](F)CC1
1. CC1(F)[BH2-]OC2=[N+](CC2)C1; Ea = 39.0 ± 2.1 kcal/mol

Start: N=C=NC1CC(=O)CO1
1. N#CN.O=C1C=COC1; Ea = 40.7 ± 0.6 kcal/mol
2. N#C/N=C/CC(=O)CO; Ea = 43.0 ± 0.6 kcal/mol
3. N=C/N=C\CC(=O)C=O; Ea = 54.4 ± 0.6 kcal/mol
4. N=C=NC1C=C(O)CO1; Ea = 77.5 ± 0.6 kcal/mol
5. N#CNC1CC(=O)CO1; Ea = 77.7 ± 0.7 kcal/mol
6. N=C=NC1CC(O)=CO1; Ea = 80.8 ± 0.6 kcal/mol

Start: CC[C@@H](C)C1=N[C@@H](C)CN1
1. CCC(C)C(=N)N=C(C)C; Ea = 81.2 ± 0.7 kcal/mol
2. C/C=N/C(=N\C)C(C)CC; Ea = 105.4 ± 0.7 kcal/mol
3. C/C=N\C(=N/C)C(C)CC; Ea = 106.7 ± 0.7 kcal/mol

Start: BB(O)/C=C(/NO)C(N)=O
1. BB(O)/C=C(/[NH2+][O-])C(N)=O; Ea = 51.0 ± 0.7 kcal/mol

Start: C=C(N)O/C(C)=C/CC
1. C=C=N.CCCC(C)=O; Ea = 49.0 ± 0.7 kcal/mol
2. C=C=CCC.CC(N)=O; Ea = 51.6 ± 0.6 kcal/mol
3. CC/C=C(\C)OC(C)=N; Ea = 58.3 ± 0.6 kcal/mol
4. C#CN.CC/C=C(\C)O; Ea = 76.5 ± 0.6 kcal/mol

Start: N[C@@H]1[SiH2][C@@H]1Cl
1. N/C=C/[SiH2]Cl; Ea = 29.4 ± 0.4 kcal/mol
2. N/C=C(/[SiH3])Cl; Ea = 42.5 ± 0.4 kcal/mol
3. N/C([SiH3])=C\Cl; Ea = 51.2 ± 0.4 kcal/mol
4. NCC(=[SiH2])Cl; Ea = 53.5 ± 0.3 kcal/mol